[1,3] shift of a group, calculated barrier and reaction energy (electronic energies, gas phase; closed-shell steps only; machine-learned potential)

barrier, reaction energy in kcal/mol
CP(C)(=O)C1CCCO1 | CP1(C)=COCCCO1 | 90.5 ± 0.6 | 54.7 ± 0.6
C=NO/C(O)=C(/C)S | C=NC(C)(S)C(=O)O | 14.4 ± 0.7 | -53.6 ± 0.6
CN1NCC(S)/C1=C/N | C/N=C1\[C@H](S)CN[C@H]1N | 48.1 ± 2.1 | -21.8 ± 0.6
CC1=COCC1(C)F | CC1=C(C)C(F)OC1 | 48.5 ± 0.6 | -4.5 ± 0.6